Isomers, calculated energies in kcal/mol (gas phase, electronic energies; best shapes found; from a machine-learned potential, ±0.5 kcal/mol)

CC(N)C(C)(C)[SiH3]  0.0
CC(C)C(C)(N)[SiH3]  2.0
CC(C)C(C)([NH3+])[SiH2-]  45.3